Computed reactions, easiest found (electronic energies, gas phase; products apart; closed-shell steps only)

Start: C=NCC(=C(C)C)C(C)C

| product | barrier (kcal/mol) | reaction energy (kcal/mol) | kind |
|---|---|---|---|
| C#N.C=C(C(C)C)C(C)C | 44.3 ± 0.7 | 0.7 ± 0.7 | loss of hydrogen cyanide |
| C=[NH+][CH-]C(=C(C)C)C(C)C | 65.3 ± 0.7 | 24.2 ± 0.7 | [1,2] hydrogen shift |
| C/N=C/C(=C(C)C)C(C)C | 76.6 ± 0.7 | -6.2 ± 0.7 | [1,3] hydrogen shift |
| C.C=NC/C(=C/C)C(=C)C | 86.7 ± 0.7 | 17.7 ± 0.7 | loss of methane |
| CC1=C(C(C)C)CNCC1 | 87.8 ± 0.7 | -16.1 ± 0.7 |  |

* * *

Start: C=C(C)N1NCOC1(C)C

| product | barrier (kcal/mol) | reaction energy (kcal/mol) | kind |
|---|---|---|---|
| C=NN(C(=C)C)C(C)(C)O | 65.0 ± 0.8 | 3.7 ± 0.7 |  |

* * *

Start: OC1SCCCOS1

| product | barrier (kcal/mol) | reaction energy (kcal/mol) | kind |
|---|---|---|---|
| O=CSOCCCS | 45.3 ± 0.6 | 0.5 ± 0.6 |  |
| O=CSCCCOS | 49.6 ± 0.6 | 2.4 ± 0.6 |  |
| C1COSC1.OC=S | 58.9 ± 2.1 | 10.0 ± 0.6 |  |
| OCCCSC(O)=S | 59.6 ± 0.6 | -18.7 ± 0.6 |  |
| C=CCOSC(O)S | 75.7 ± 2.1 | 19.6 ± 0.6 |  |

* * *

Start: CC(=O)NO

| product | barrier (kcal/mol) | reaction energy (kcal/mol) | kind |
|---|---|---|---|
| C/C(O)=N\O | 44.6 ± 0.3 | 5.2 ± 0.3 | [1,3] hydrogen shift |
| C=C(O)NO | 69.8 ± 0.4 | 23.7 ± 0.4 | [1,3] hydrogen shift |
| C.O=C=NO | 83.6 ± 0.4 | 27.6 ± 0.3 | loss of methane |

* * *

Start: CC#CNCC(N)S

| product | barrier (kcal/mol) | reaction energy (kcal/mol) | kind |
|---|---|---|---|
| CC#CNCC([NH3+])[S-] | 28.7 ± 0.6 | 16.5 ± 0.6 | [1,3] hydrogen shift |
| C[C@H]1[C]NC[C@@H](N)S1 | 33.0 ± 0.6 | -3.1 ± 0.6 |  |
| C[C@H]1[C]NC[C@H](N)S1 | 39.9 ± 0.6 | -2.4 ± 0.6 |  |
| CC#CNCC=N.S | 45.1 ± 0.6 | 18.6 ± 0.6 | loss of hydrogen sulfide |
| C=C(N)S.CC=C=N | 51.3 ± 0.6 | 3.7 ± 0.6 |  |
| C[C@H]1[C]NC[C@@H](S)N1 | 57.6 ± 0.6 | 1.6 ± 0.6 |  |
| C[C@H]1[C]NC[C@H](S)N1 | 58.2 ± 0.6 | 4.5 ± 0.6 |  |

* * *

Start: CC(=N)[NH+]1[BH2-]C(N)C1C

| product | barrier (kcal/mol) | reaction energy (kcal/mol) | kind |
|---|---|---|---|
| CC#N.C[C@H]1N[BH2-][C@@H]1[NH3+] | 30.0 ± 0.6 | 33.0 ± 0.6 |  |
| CC[NH+]([BH2-]C=N)C(C)=N | 63.9 ± 0.6 | -3.2 ± 0.6 |  |
| C.C[C@H]1[C@H](N)[BH2-]N1C#[NH+] | 97.5 ± 0.6 | 28.5 ± 0.7 | loss of methane |
| C.CC1C2[BH2-][NH+]1C(=N)N2 | 102.8 ± 0.7 | 16.2 ± 0.6 | loss of methane |